[1,6] hydrogen shift, calculated reaction energy and barrier (gas phase, no zero-point energy; closed-shell steps only; machine-learned potential)

(reaction energy, barrier; kcal/mol)
CC(=N)OC[N+](=O)[O-]>>C=C([NH-])OC[N+](=O)O  +59.3 ± 2.1  68.8 ± 2.1
CCC#CN=C=C(C)Br>>C=C(Br)[C]N=C=CCC  +11.1 ± 0.6  62.1 ± 0.6
CC[C@@]1(C#CN)C(=O)[C@@H]1N>>CC[C@@]1(C#C[NH-])C(=O)[C@@H]1[NH3+]  +38.0 ± 0.7  38.7 ± 0.7
CC(C)CC(=N)OC[N+](=O)[O-]>>CC(C)/C=C(\[NH-])OC[N+](=O)O  +52.2 ± 2.1  62.2 ± 2.1
CC(=C=O)N=C=C1CCO1>>C/C(=C\[O-])[N+]#CC1=CCO1  +3.9 ± 0.7  64.7 ± 0.8